[1,3] hydrogen shift: 6 computed examples (gas phase, no zero-point energy; closed-shell steps only; ±0.7 kcal/mol)

reaction energy in kcal/mol
NC(=O)[C@H]1C=C(Cl)[C@H](CO)C1 → N=C(O)[C@H]1C=C(Cl)[C@H](CO)C1: 13
CS(=O)C1C=CC1 → C[S+](O)[C-]1C=CC1: 28
CCC(C)(C)C(=O)CC=N → CCC(C)(C)/C(O)=C/C=N: -3
CC(=O)C1C=C(P(C)C)C1 → C=C(O)C1C=C(P(C)C)C1: 11
C=C1NOCNB1C → [CH-]=C1[NH2+]OCNB1C: 63
C/N=C1\SC(C)(C)C1N → CNC1=C(N)C(C)(C)S1: 12